Isomers by computed energy, kcal/mol (gas phase, electronic energies; best shapes found; machine-learned potential, ±0.3 kcal/mol)

OCCC1=CCC=C1  0.0
OCCC1C=CC=C1  1.5
OCC[C@@H]1[C@H]2C=C[C@H]21  49.9